Calculated relative energies of isomers, kcal/mol (gas phase, electronic energies; best shapes found; from a machine-learned potential)

isomer,energy
CC1=C2C[C@H](C)[C@H]2N=CC1,0.0
C=C/N=C(\C)C1=CC(C)C1,17.6 ± 0.7
C=CN1C(C)=C2C[C@H](C)[C@H]21,52.5 ± 0.7

isomer,energy
C[C@]1(F)CCC[C@@]1(N)F,0.0
C=C(F)C(N)(F)CCC,18.3 ± 0.6
C=C(F)C([NH3+])(F)[CH-]CC,100.6 ± 0.6

isomer,energy
CNC[C@H]1CO[C@H](S)C1,0.0
CNCC(C)COC=S,4.0 ± 0.6
CNCC(CO)CC=S,11.1 ± 0.6

isomer,energy
C=C(C)/C(O)=C/OC,0.0
CC(C)=C(O)C1CO1,3.6 ± 0.3
COC1CC(C)=C1O,8.6 ± 0.3